Addition, calculated (gas phase, electronic energies; relative to separate molecules; closed-shell steps only; machine-learned potential, ±0.6 kcal/mol)

barrier, reaction energy in kcal/mol
BC.N#CCCF>>CB/N=C\CCF  6.8  -38.2
BO.CS(=O)(=O)CC#N>>CS(=O)(=O)C/C=N/BO  20.2  -31.1
BO.N#CCCF>>OB/N=C/CCF  21.0  -28.6
C=COC.COCC#N>>COC=C=NC(C)OC  41.6  6.5
C#CCCC#N.F>>C#CCCC(=N)F  45.9  -3.8
C#CCC#N.NO>>C#CCC(=N)ON  50.7  -14.9
CCC#N.c1ccoc1>>CC=C=NC1CC=CO1  54.0  23.6
C#N.Cc1ccc(CC#N)cc1>>C[C@@]1(C#N)C=C[C@@H](CC#N)C=C1  55.3  7.4
BC.N#CCc1ccccc1>>BCC1C=CCC(CC#N)=C1  57.4  12.4
CCC#N.CCO>>CC[C]NOCC  78.3  69.2